[1,3] hydrogen shift, calculated reaction energy (electronic energies, gas phase; closed-shell steps only)

(reaction energy; kcal/mol)
CC(=O)C1CC(Cl)=C(O)S1 | C/C(O)=C1\CC(Cl)=C(O)S1 | 8.8 ± 0.7
CSC1CONC1=O | CSC1=C(O)NOC1 | 18.5 ± 0.6
O=S(=O)(O)COC(F)(F)F | O=S(O)(O)=COC(F)(F)F | 52.6 ± 0.7
CC(=O)NCS(=O)(=O)O | CC(=O)NC=S(=O)(O)O | 47.1 ± 0.6
C/[O+]=C(\O)CC=O | CO/C(O)=C/C=[OH+] | -3.0 ± 0.3
C=C=C1CC=CC1F | C=CC1=CC=CC1F | -13.8 ± 0.6
CCOC(=O)C(C)Cl | CCO/C(O)=C(/C)Cl | 27.0 ± 0.6
C=C1CC(=O)C(C)C1 | C=C1C=C(O)C(C)C1 | 5.9 ± 0.3
CS/C=C\C(=O)O | CSC=C=C(O)O | 43.7 ± 0.5
C=C=C1CC=CC1F | C=CC1=C(F)C=CC1 | -19.0 ± 0.6